Computed reactions, easiest found (electronic energies, gas phase; relative to separate molecules; products apart, ions in contact; closed-shell steps only)

C=C=C1CCC1(C)C

| product | barrier (kcal/mol) | reaction energy (kcal/mol) | kind |
|---|---|---|---|
| C=C(C)CCC#CC | 49.0 ± 0.3 | -5.4 ± 0.3 |  |
| C=CC1=CCC1(C)C | 84.6 ± 0.3 | -12.3 ± 0.3 | [1,3] hydrogen shift |

CSc1cscn1.S=C=C=C1CO1

| product | barrier (kcal/mol) | reaction energy (kcal/mol) | kind |
|---|---|---|---|
| CSC1=N[C@H]2S[C@@H]1C(=C=S)[C@@]21CO1 | 17.6 ± 0.9 | -30.6 ± 0.9 | [4+2] cycloaddition |
| CSC1=N[C@H]2S[C@@H]1C(=S)/C2=C1\CO1 | 23.8 ± 1.0 | -30.6 ± 0.9 | [4+2] cycloaddition |
| CS[C@]12N=CS[C@H]1SC#C[C@]21CO1 | 36.4 ± 0.9 | 12.2 ± 0.9 | [4+2] cycloaddition |
| CSc1csc(SC#CC2CO2)n1 | 55.0 ± 1.0 | -18.9 ± 0.9 | addition |
| S=C=CC1(CSc2cscn2)CO1 | 66.0 ± 0.9 | -37.9 ± 0.9 | addition |

C=CN1N2CN12.CCCC1NS1

| product | barrier (kcal/mol) | reaction energy (kcal/mol) | kind |
|---|---|---|---|
| CCC[C@H]1SN1[C@@H](C)N1N2CN21 | 68.5 ± 0.8 | -26.9 ± 0.8 | addition |

C/C=C(/C=O)C(N)=O

| product | barrier (kcal/mol) | reaction energy (kcal/mol) | kind |
|---|---|---|---|
| C=C/C(C=O)=C(/N)O | 30.5 ± 0.6 | 12.0 ± 0.6 | [1,5] hydrogen shift |
| C/C=C(/C=O)C(=N)O | 46.3 ± 0.6 | 14.6 ± 0.6 | [1,3] hydrogen shift |
| C=C/C(C=O)=C(\[NH3+])[O-] | 57.3 ± 0.6 | 42.7 ± 0.6 | [1,5] hydrogen shift |
| C/C=C1\C(=O)NC1O | 64.0 ± 0.6 | 18.3 ± 0.6 |  |
| NC1=C(C=O)CCO1 | 65.8 ± 0.6 | 7.6 ± 0.6 |  |
| C=C/C(=C\O)C(N)=O | 66.6 ± 0.6 | 10.2 ± 0.6 | [1,5] hydrogen shift |

CO[C@]1(O)COCC[C@]1(N)O

| product | barrier (kcal/mol) | reaction energy (kcal/mol) | kind |
|---|---|---|---|
| COC1(O)COCCC1=O.N | 44.5 ± 0.8 | 14.4 ± 0.8 | loss of ammonia |
| CO.NC1(O)CCOCC1=O | 54.8 ± 0.8 | 17.6 ± 0.8 | loss of methanol |
| COC1(O)COCCC1=N.O | 61.5 ± 0.8 | 16.7 ± 0.8 | loss of water |
| CC[C@](N)(O)[C@@](O)(C=O)OC | 90.8 ± 2.1 | 5.9 ± 0.8 |  |
| COC(=O)COCCC(N)O | 94.9 ± 0.8 | 5.4 ± 0.8 |  |

C#C/C(F)=C/N.Cl[C@H]1NN2P[C@@H]12

| product | barrier (kcal/mol) | reaction energy (kcal/mol) | kind |
|---|---|---|---|
| N/C=C(F)/[C-]=C\[NH+]1C(Cl)C2PN21 | 33.4 ± 0.8 | 31.6 ± 0.8 | addition |
| C=C=C(F)[C@H](N)N1[C@H](Cl)[C@@H]2PN21 | 43.4 ± 0.8 | -18.2 ± 0.8 | addition |

CC(C)=CN=N.C[C@H]1[C@@H]2S[C@]12O

| product | barrier (kcal/mol) | reaction energy (kcal/mol) | kind |
|---|---|---|---|
| CC(C)=C[N-]/[NH+]=C/C(C)C(O)=S | 40.7 ± 0.8 | -45.7 ± 0.8 |  |

CC(=O)OC[NH+](C)C

| product | barrier (kcal/mol) | reaction energy (kcal/mol) | kind |
|---|---|---|---|
| C=[N+](C)C.CC(=O)O | 49.0 ± 0.6 | 3.6 ± 0.6 | loss of acetic acid |

O=C=C(OCCl)C1=CON1

| product | barrier (kcal/mol) | reaction energy (kcal/mol) | kind |
|---|---|---|---|
| N=C(C=O)C(=C=O)OCCl | 17.5 ± 0.7 | -62.6 ± 0.7 | ring opening |
| O=C1C(OCCl)=C2NOC12 | 38.6 ± 0.7 | 23.1 ± 0.7 | ring closure (ring of 4) |
| O=C=C=C1CON1.O=CCl | 51.8 ± 0.8 | -2.5 ± 0.7 |  |
| O=C=C(OCCl)C1[C]ON1 | 66.3 ± 0.7 | 39.5 ± 0.7 | [1,2] hydrogen shift |

NC1(F)CPCOC1=S

| product | barrier (kcal/mol) | reaction energy (kcal/mol) | kind |
|---|---|---|---|
| F.N=C1CPCOC1=S | 40.5 ± 0.6 | 15.2 ± 0.6 | loss of hydrogen fluoride |
| C=PCC(N)(F)C(=O)S | 44.3 ± 0.6 | 1.3 ± 0.6 |  |
| C=PCO/C(S)=C(/N)F | 53.9 ± 0.6 | 34.9 ± 0.6 |  |
| N[C@]1(F)CP2CO[C@]21S | 63.8 ± 0.6 | 16.2 ± 0.6 |  |
| NC(F)(C=S)CPC=O | 67.8 ± 2.1 | 14.6 ± 0.6 |  |
| CPCOC(=S)C(=N)F | 108.2 ± 0.6 | 11.1 ± 0.6 |  |

CO[C@H]1C[C@H]2CN1O2

| product | barrier (kcal/mol) | reaction energy (kcal/mol) | kind |
|---|---|---|---|
| C=NC(CC=O)OC | 31.5 ± 2.1 | -42.6 ± 0.6 |  |

CC/N=C(/N)F.CC1NN1C

| product | barrier (kcal/mol) | reaction energy (kcal/mol) | kind |
|---|---|---|---|
| CC/N=C(\F)NN(C)C(C)N | 54.8 ± 2.2 | -19.6 ± 0.8 |  |